Calculated reactions, lowest barriers found (gas phase, no zero-point energy; relative to separate molecules; products apart, ions in contact; closed-shell steps only)

reactant: C=CNC(=O)C(=O)SC
product: C#C.CSC(=O)C(=N)O
reaction energy: 213 ± 3 kJ/mol
barrier: 321 ± 3 kJ/mol

reactant: C=CNC(=O)C(=O)SC
product: C/C=N/C(=O)C(=O)SC
reaction energy: 44 ± 3 kJ/mol
barrier: 326 ± 3 kJ/mol

reactant: C=CNC(=O)C(=O)SC
product: C=CN(C=O)C(=O)SC
reaction energy: 24 ± 3 kJ/mol
barrier: 389 ± 3 kJ/mol

* * *

reactant: ClC#CC1CSO1
product: O=S1CC1C#CCl
reaction energy: -31 ± 2 kJ/mol
barrier: 154 ± 9 kJ/mol

reactant: ClC#CC1CSO1
product: C=S.O=CC#CCl
reaction energy: 3 ± 2 kJ/mol
barrier: 220 ± 2 kJ/mol

reactant: ClC#CC1CSO1
product: ClC1=C=CCSO1
reaction energy: -32 ± 2 kJ/mol
barrier: 227 ± 2 kJ/mol

* * *

reactant: CC1=CCCC=C1CCl
product: CC1=C(CCl)C=CCC1
reaction energy: 1 ± 3 kJ/mol
barrier: 192 ± 3 kJ/mol

reactant: CC1=CCCC=C1CCl
product: CC1=C(CCl)CCC=C1
reaction energy: 1 ± 3 kJ/mol
barrier: 194 ± 3 kJ/mol

reactant: CC1=CCCC=C1CCl
product: C=C1C=CCC=C1C.Cl
reaction energy: 42 ± 3 kJ/mol
barrier: 229 ± 3 kJ/mol

reactant: CC1=CCCC=C1CCl
product: CC1=C(CCl)C[C@H]2C[C@@H]12
reaction energy: 43 ± 3 kJ/mol
barrier: 275 ± 3 kJ/mol

reactant: CC1=CCCC=C1CCl
product: CC1=C(CCl)[C@H]2C[C@H]2C1
reaction energy: 45 ± 3 kJ/mol
barrier: 292 ± 3 kJ/mol

reactant: CC1=CCCC=C1CCl
product: C[C@]12C=CC[C@H]1[C@@H]2CCl
reaction energy: 53 ± 3 kJ/mol
barrier: 329 ± 3 kJ/mol

* * *

reactant: CO[C@H]1NCB[C@@H]1Br
product: COC1C2[BH-](Br)C[NH+]12
reaction energy: 36 ± 2 kJ/mol
barrier: 100 ± 3 kJ/mol

reactant: CO[C@H]1NCB[C@@H]1Br
product: COC1=[NH+]C[BH2-]C1Br
reaction energy: 1 ± 2 kJ/mol
barrier: 138 ± 3 kJ/mol

reactant: CO[C@H]1NCB[C@@H]1Br
product: C=[N+]1[BH2-][C@H](Br)[C@H]1OC
reaction energy: 26 ± 2 kJ/mol
barrier: 209 ± 3 kJ/mol

* * *

reactant: CC/C=C1\SC(C)=C1C(C)=O
product: CCC=C=C(C(C)=O)C(C)=S
reaction energy: 63 ± 3 kJ/mol
barrier: 129 ± 3 kJ/mol

reactant: CC/C=C1\SC(C)=C1C(C)=O
product: CC/C=C1\S[C@H]2C[C@@]12C(C)=O
reaction energy: 57 ± 3 kJ/mol
barrier: 275 ± 9 kJ/mol

* * *

reactant: O=C(O)C(=O)NCO
product: C=O.N=C(O)C(=O)O
reaction energy: 131 ± 2 kJ/mol
barrier: 138 ± 2 kJ/mol

reactant: O=C(O)C(=O)NCO
product: O=C1NCOC1(O)O
reaction energy: 47 ± 2 kJ/mol
barrier: 208 ± 2 kJ/mol

reactant: O=C(O)C(=O)NCO
product: O=C(O)/C(O)=N\CO
reaction energy: 73 ± 2 kJ/mol
barrier: 214 ± 2 kJ/mol

reactant: O=C(O)C(=O)NCO
product: O.O=C1NCOC1=O
reaction energy: 58 ± 2 kJ/mol
barrier: 232 ± 2 kJ/mol

reactant: O=C(O)C(=O)NCO
product: C=NC(=O)C(=O)O.O
reaction energy: 116 ± 2 kJ/mol
barrier: 253 ± 2 kJ/mol

reactant: O=C(O)C(=O)NCO
product: O=C1N(CO)C1(O)O
reaction energy: 229 ± 2 kJ/mol
barrier: 260 ± 2 kJ/mol

reactant: O=C(O)C(=O)NCO
product: C=O.NC(=O)C(=O)O
reaction energy: 62 ± 2 kJ/mol
barrier: 283 ± 2 kJ/mol

reactant: O=C(O)C(=O)NCO
product: O=C(O)C1(O)NCO1
reaction energy: 121 ± 2 kJ/mol
barrier: 285 ± 2 kJ/mol

reactant: O=C(O)C(=O)NCO
product: O=C=O.O=CNCO
reaction energy: -27 ± 2 kJ/mol
barrier: 342 ± 2 kJ/mol

* * *

reactant: CC/C(O)=C1/CC=N1
product: C=CN=C=C(O)CC
reaction energy: 39 ± 2 kJ/mol
barrier: 180 ± 2 kJ/mol

reactant: CC/C(O)=C1/CC=N1
product: C/C=C(\O)C1=NCC1
reaction energy: -42 ± 2 kJ/mol
barrier: 304 ± 2 kJ/mol

reactant: CC/C(O)=C1/CC=N1
product: CCC(O)C1=CC=N1
reaction energy: 152 ± 2 kJ/mol
barrier: 360 ± 2 kJ/mol

* * *

reactant: CCC(=C=C=C(C)C)CC
product: C=C.CCC#CC=C(C)C
reaction energy: 75 ± 2 kJ/mol
barrier: 218 ± 2 kJ/mol

reactant: CCC(=C=C=C(C)C)CC
product: C=C(C)C#CC(CC)CC
reaction energy: -23 ± 2 kJ/mol
barrier: 276 ± 2 kJ/mol

* * *

reactant: CC1=C(Cl)PN1.O=CC1(F)CC1
product: CC1=C(Cl)PN1C(O)C1(F)CC1
reaction energy: -44 ± 4 kJ/mol
barrier: 115 ± 4 kJ/mol

reactant: CC1=C(Cl)PN1.O=CC1(F)CC1
product: CC1(OCC2(F)CC2)NP=C1Cl
reaction energy: -48 ± 4 kJ/mol
barrier: 119 ± 4 kJ/mol

reactant: CC1=C(Cl)PN1.O=CC1(F)CC1
product: CC1=NPC1(Cl)OCC1(F)CC1
reaction energy: -21 ± 4 kJ/mol
barrier: 191 ± 4 kJ/mol

reactant: CC1=C(Cl)PN1.O=CC1(F)CC1
product: CC12NP1(OCC1(F)CC1)=C2Cl
reaction energy: -126 ± 4 kJ/mol
barrier: 240 ± 4 kJ/mol

* * *

reactant: BrC1=CC=NC=C1.N1OC2=C(OO2)P1
product: N=[PH](C1=C([O-])OO1)[N+]1=CC=C(Br)C=C1
reaction energy: -303 ± 4 kJ/mol
barrier: 12 ± 4 kJ/mol

reactant: BrC1=CC=NC=C1.N1OC2=C(OO2)P1
product: BrC1=C[C@H]2N=C[C@@H]1[C@]13OO[C@]21ONP3
reaction energy: -192 ± 4 kJ/mol
barrier: 72 ± 4 kJ/mol

* * *

reactant: C#CC(=[OH+])OCOC
product: C#CC(O)OC[O+]=C
reaction energy: 99 ± 1 kJ/mol
barrier: 179 ± 1 kJ/mol

reactant: C#CC(=[OH+])OCOC
product: C=C1C(=O)OC[O+]1C
reaction energy: -29 ± 1 kJ/mol
barrier: 209 ± 1 kJ/mol

reactant: C#CC(=[OH+])OCOC
product: C=C=C(O)O/C=[O+]/C
reaction energy: 24 ± 1 kJ/mol
barrier: 231 ± 2 kJ/mol

reactant: C#CC(=[OH+])OCOC
product: C#CC(=[OH+])OC.C=O
reaction energy: 21 ± 1 kJ/mol
barrier: 243 ± 1 kJ/mol

reactant: C#CC(=[OH+])OCOC
product: C#CC(=O)OC.C=[OH+]
reaction energy: 36 ± 1 kJ/mol
barrier: 285 ± 1 kJ/mol

reactant: C#CC(=[OH+])OCOC
product: COCOC#CC=[OH+]
reaction energy: 60 ± 1 kJ/mol
barrier: 321 ± 1 kJ/mol

* * *

reactant: CC#CCOC(P)C#CO
product: CC#CCO.O=C=C=CP
reaction energy: -12 ± 3 kJ/mol
barrier: 200 ± 3 kJ/mol

reactant: CC#CCOC(P)C#CO
product: CC#CCO.OC#CC=P
reaction energy: 39 ± 3 kJ/mol
barrier: 214 ± 3 kJ/mol

reactant: CC#CCOC(P)C#CO
product: CC#CCOC(P)C=C=O
reaction energy: -126 ± 3 kJ/mol
barrier: 258 ± 3 kJ/mol